Lowest calculated barriers found (gas phase, no zero-point energy; products apart; closed-shell steps only; from a machine-learned potential, ±2 kJ/mol)

product, barrier, reaction energy (kJ/mol)

Start: COC(C)OCCN
C[C]OC.NCCO	297	287
CC=O.COCCN	311	52  (loss of acetaldehyde)
C=CN.COC(C)O	315	42
CC1NCCO1.CO	316	30  (loss of methanol)